Calculated reactions, lowest barriers found (gas phase, no zero-point energy; from a machine-learned potential, ±0.02 eV)

Reactant: CN(C)C1=CN1C
Product: C/N=C/[C]N(C)C
Barrier: 0.62 eV
Reaction energy: -0.99 eV

Reactant: CN(C)C1=CN1C
Product: C/N=C1/CCN1C
Barrier: 1.24 eV
Reaction energy: -2.49 eV

Reactant: CN(C)C1=CN1C
Product: [CH2-][N+]1=C(N(C)C)C1
Barrier: 2.07 eV
Reaction energy: 0.40 eV